Computed reactant, transition state and product (gas phase, no zero-point energy; ±0.6 kcal/mol)

C=CCOC(C)(C)N → C=CCO.CC(C)=N

Reactant (Å):
C 0.13 -0.19 3.48
C 0.29 -0.85 2.34
C -0.39 -0.48 1.06
O 0.61 -0.35 0.07
C 0.21 0.16 -1.22
C -0.16 1.63 -1.11
C -0.93 -0.67 -1.80
N 1.35 0.04 -2.09
H 0.62 -0.50 4.39
H -0.51 0.68 3.53
H 0.94 -1.72 2.29
H -0.95 0.45 1.20
H -1.10 -1.27 0.78
H -0.40 2.02 -2.10
H 0.68 2.19 -0.71
H -1.02 1.78 -0.46
H -0.65 -1.72 -1.84
H -1.14 -0.32 -2.81
H -1.84 -0.57 -1.21
H 2.12 0.56 -1.69
H 1.64 -0.93 -2.11

Transition state (Å), 50.9 kcal/mol above it:
C -0.49 -1.09 3.43
C 0.21 -1.45 2.35
C -0.35 -1.52 0.96
O 0.40 -0.79 0.05
C 0.31 0.86 -1.57
C 0.52 2.29 -1.21
C -1.08 0.41 -1.84
N 1.32 0.09 -1.89
H -0.04 -1.07 4.42
H -1.53 -0.82 3.36
H 1.26 -1.71 2.44
H -1.39 -1.17 0.99
H -0.40 -2.58 0.66
H 0.18 2.92 -2.03
H 1.57 2.50 -1.00
H -0.07 2.52 -0.33
H -1.11 -0.66 -2.02
H -1.45 0.95 -2.71
H -1.72 0.65 -0.99
H 2.23 0.46 -1.68
H 1.11 -0.85 -1.41

Product (Å), at 6.0 kcal/mol:
C -0.90 -3.67 2.32
C 0.06 -2.96 1.73
C -0.19 -1.72 0.93
O 0.59 -0.66 1.45
C 0.41 1.85 -1.19
C 0.69 2.91 -2.21
C -0.99 1.79 -0.64
N 1.27 1.00 -0.77
H -0.68 -4.56 2.89
H -1.94 -3.37 2.26
H 1.09 -3.26 1.82
H -1.26 -1.48 0.96
H 0.08 -1.91 -0.12
H 0.00 2.81 -3.05
H 1.71 2.85 -2.57
H 0.52 3.89 -1.77
H -1.07 1.03 0.12
H -1.69 1.58 -1.45
H -1.26 2.76 -0.22
H 2.17 1.14 -1.22
H 0.89 -0.12 0.70

Bond lengths, start to saddle to product (Å; atoms in order): O4-C5 1.44, 2.31, 3.64; N8-H21 1.01, 1.07, 1.89; O4-H21 2.48, 1.63, 0.97